[2+1] cycloaddition, calculated (gas phase, electronic energies; relative to separate molecules; ±0.7 kcal/mol)

barrier in kcal/mol
- ClC1=CCS[C]1.NC/C(N)=C\O → NC[C@@]1(N)[C@@H](O)[C@@]12SCC=C2Cl: 0.0
- CC(C)(F)PF.CC1(S)CC1=O → CC1(S)CC12O[PH]2(F)C(C)(C)F: 4.7
- C=[N+]=[N-].ClC/C=C/Oc1ccccc1 → C=NN1[C@@H](CCl)[C@@H]1Oc1ccccc1: 27.9
- C=[N+]=[N-].CC(C)/C=C/CCl → C=NN1[C@@H](CCl)[C@@H]1C(C)C: 29.5
- C=[N+]=[N-].CC(C)/C=C\CCl → C=NN1[C@H](C(C)C)[C@@H]1CCl: 31.3
- C#CC/C=C/CCl.C=[N+]=[N-] → C#CC[C@@H]1[C@@H](CCl)N1N=C: 31.5
- C=CCCl.CN=[N+]=[N-] → C/N=N/N1CC1CCl: 34.8
- F/C=C\CCl.[N-]=[N+]=N → N=NN1[C@H](CCl)[C@@H]1F: 35.6
- C=CCCl.[N-]=[N+]=N → N=NN1CC1CCl: 36.3
- CN=[N+]=[N-].ClC/C=C\c1cccs1 → C/N=N/N1[C@H](CCl)[C@@H]1c1cccs1: 36.6